Addition, calculated (gas phase, electronic energies; relative to separate molecules; closed-shell steps only; from a machine-learned potential)

(barrier; eV)
- F/C=C1/CC=N1.OCN(O)S → OCN(O)SC1CC(CF)=N1: 1.63 ± 0.03
- NC1C=C1O.OC/C=C/CS → N[C@H]1C(=O)[C@H]1[C@@H](CS)CCO: 1.37 ± 0.03
- CB1C=C1N.NC1=CCN1 → CB1C[C@]1(N)[C@@H]1CN=C1N: 1.41 ± 0.03
- C=NOC(C)N.OC1=C(S)C1 → C[C@H](N)ON(C)[C@]1(S)CC1=O: 1.79 ± 0.03
- C=C(F)C1=NC1.ClC1COC=N1 → C/C(F)=C1/CN1C1=NC(Cl)CO1: 2.05 ± 0.04
- C=C=O.CC1=C(CO)N1 → C=C([O-])[NH+]1C(C)=C1CO: -0.08 ± 0.03
- C=C(O)C(C)N.NCC(F)=S → C[C@H](N)C(=O)C[C@](F)(S)CN: 0.68 ± 0.03
- C=C=O.CC1=C(CO)N1 → C=COC1(C)N=C1CO: 0.99 ± 0.03
- C=C(F)C1=NC1.ClC1COC=N1 → C=C(F)[C@]1([C@H]2N[C@H](Cl)CO2)C=N1: 2.02 ± 0.04
- C=C1C(=N)C1=S.CSC1(F)CO1 → CS[C@]1(F)O[C@@H]1NC1=C(C)C1=S: 2.11 ± 0.09
- NO/C(Cl)=C\O.[SiH3]C/C=C\S → NO[C@](Cl)(CO)[C@H](C=S)C[SiH3]: 1.26 ± 0.03
- C=NOC(C)N.OC1=C(S)C1 → C[C@H](N)ON(C)[C@@]1(O)CC1=S: 1.14 ± 0.03
- N=CSC1CC1.OCCC(O)F → N[C@H](OCC[C@@H](O)F)SC1CC1: 1.73 ± 0.04
- C=CN.S=C1OCCO1 → N=CCC1(S)OCCO1: 0.84 ± 0.03
- C=CC(C)(S)Cl.CC(C)=CC=O → C=C(C)[C@H](C=O)CC[C@@](C)(S)Cl: 1.49 ± 0.04
- C=C(C#N)OC.CC1N=C[BH2-][NH2+]1 → CO[C@](C)(C#N)[C@@H]1[BH2-][NH2+]C(C)=N1: 1.63 ± 0.04
- CC(C)P(C)O.NC1=CSCO1 → CC(C)P(C)OC1(N)CSCO1: 0.85 ± 0.04
- C=CC(Cl)SC.O=C(F)PCF → CSC(Cl)CCP(CF)C(=O)F: 2.07 ± 0.09
- CC1=CSCC1.CN1CSP1S → CN1CSP1SC1(C)CCSC1: 1.81 ± 0.04
- B[C@H]1C[C@H]1CF.C1=CCC=CC1 → FC[C@@H]1C[C@@H]1B[C@@H]1CC=CCC1: -0.09 ± 0.04
- Cn1ccc(=O)o1.N[SiH2]NC=O → CN1C[C@H]([Si@H](N)NC=O)C(=O)O1: 1.64 ± 0.04
- N=C=C=C=S.OC1C=CSC1 → N#CC(=C=S)[C@H]1CSC[C@@H]1O: 1.17 ± 0.03
- C=NOC(C)N.OC1=C(S)C1 → C[C@H](N)ONC[C@@]1(O)CC1=S: 0.69 ± 0.03
- NC1OC(=O)P1.O=C1CPC1 → NC1OC(=O)P1C1(O)CPC1: 1.65 ± 0.03
- C=C(F)C1=NC1.ClC1COC=N1 → C=C(F)[C@]1([C@H]2N=C(Cl)CO2)CN1: 1.61 ± 0.04